Computed reactions, easiest found (gas phase, electronic energies; reactants and products apart; closed-shell steps only)

reactant: CS/C=C\C#N
product: C[C@@H]1S[C@@H]1C#N
barrier: 67.5 ± 2.0 kcal/mol
reaction energy: -1.5 ± 0.4 kcal/mol

reactant: CS/C=C\C#N
product: CS[C]CC#N
barrier: 69.3 ± 0.4 kcal/mol
reaction energy: 44.0 ± 0.4 kcal/mol

reactant: CS/C=C\C#N
product: C=CC#N.C=S
barrier: 76.3 ± 2.0 kcal/mol
reaction energy: 29.1 ± 0.4 kcal/mol

reactant: CS/C=C\C#N
product: N=C1C=CSC1
barrier: 87.5 ± 0.4 kcal/mol
reaction energy: -5.8 ± 0.4 kcal/mol

reactant: CS/C=C\C#N
product: CSC=C=C=N
barrier: 107.0 ± 0.4 kcal/mol
reaction energy: 37.6 ± 0.4 kcal/mol

reactant: N#C/C=C\CC#N.c1ccoc1
product: N#CC/C=C\C1=N[C@@H]2C=C[C@H]1O2
barrier: 32.9 ± 0.8 kcal/mol
reaction energy: 13.1 ± 0.8 kcal/mol

reactant: N#C/C=C\CC#N.c1ccoc1
product: N#C/C=C\C=C=NC1CC=CO1
barrier: 43.6 ± 0.9 kcal/mol
reaction energy: 12.2 ± 0.8 kcal/mol

reactant: C=C(CC)C(Cl)C(C)=N
product: CC#N.CC/C(C)=C\Cl
barrier: 44.2 ± 0.6 kcal/mol
reaction energy: 4.5 ± 0.6 kcal/mol

reactant: C=C(CC)C(Cl)C(C)=N
product: CC#N.CC/C(C)=C/Cl
barrier: 45.8 ± 0.6 kcal/mol
reaction energy: 4.7 ± 0.6 kcal/mol

reactant: C=C(CC)C(Cl)C(C)=N
product: C#CCC.C/C(N)=C/Cl
barrier: 74.0 ± 0.6 kcal/mol
reaction energy: 37.7 ± 0.6 kcal/mol

reactant: C=C(CC)C(Cl)C(C)=N
product: CC[C@@]1(C)N=C(C)[C@@H]1Cl
barrier: 84.3 ± 0.6 kcal/mol
reaction energy: 3.3 ± 0.6 kcal/mol

reactant: C=C(CC)C(Cl)C(C)=N
product: CC[C@@H]1CN=C(C)[C@H]1Cl
barrier: 89.0 ± 0.6 kcal/mol
reaction energy: -14.9 ± 0.6 kcal/mol

reactant: C=C(CC)C(Cl)C(C)=N
product: CC[C@@H]1CN=C(C)[C@@H]1Cl
barrier: 89.8 ± 0.6 kcal/mol
reaction energy: -15.1 ± 0.6 kcal/mol

reactant: C=C(CC)C(Cl)C(C)=N
product: C=C(CC)CCl.CC#N
barrier: 98.1 ± 0.7 kcal/mol
reaction energy: 6.2 ± 0.6 kcal/mol

reactant: S=C=N[C@@H]1C[C@@H]2CCCC1=N2
product: C=C.C=C1N=CCC1N=C=S
barrier: 31.0 ± 0.8 kcal/mol
reaction energy: -2.4 ± 0.8 kcal/mol

reactant: S=C=N[C@@H]1C[C@@H]2CCCC1=N2
product: N=C1CCC=CCC1N=C=S
barrier: 39.7 ± 0.8 kcal/mol
reaction energy: -31.1 ± 0.8 kcal/mol

reactant: S=C=N[C@@H]1C[C@@H]2CCCC1=N2
product: S=C=N[C@]12C[C@@H]3CCC[C@H]1N32
barrier: 56.8 ± 0.8 kcal/mol
reaction energy: -10.6 ± 0.8 kcal/mol

reactant: S=C=N[C@@H]1C[C@@H]2CCCC1=N2
product: S=C=NC1=C2CCCC(C1)N2
barrier: 69.0 ± 2.1 kcal/mol
reaction energy: -10.6 ± 0.8 kcal/mol

reactant: CC(=O)/C=C\C#N.NN
product: CC(=O)C(C=C=N)NN
barrier: 40.4 ± 0.7 kcal/mol
reaction energy: 2.4 ± 0.6 kcal/mol

reactant: CC1[S+]2CC=C[B-]12[SiH3]
product: CC([SiH3])B1C=CCS1
barrier: 31.6 ± 0.6 kcal/mol
reaction energy: -32.4 ± 0.6 kcal/mol

reactant: CC1[S+]2CC=C[B-]12[SiH3]
product: C=C[B-]1([SiH3])C=CC[SH+]1
barrier: 51.6 ± 0.6 kcal/mol
reaction energy: 17.4 ± 0.6 kcal/mol

reactant: CC1[S+]2CC=C[B-]12[SiH3]
product: C=C/C=[B-]([SiH3])\[S+]=C/C
barrier: 53.4 ± 0.6 kcal/mol
reaction energy: 35.6 ± 0.6 kcal/mol

reactant: CC1[S+]2CC=C[B-]12[SiH3]
product: [SiH3][B-]12CC3CC1[S+]2C3
barrier: 91.2 ± 0.6 kcal/mol
reaction energy: -17.4 ± 0.6 kcal/mol